Calculated reaction path (electronic energies, gas phase; ±0.8 kcal/mol)

Nc1ccc(CS(N)(=O)=O)cc1 → N=S(=O)(O)Cc1ccc(N)cc1 ([1,3] hydrogen shift)

22
reactant, positions in Å
C -1.127 1.190 -0.522
S -2.370 0.798 0.692
O -2.895 -0.497 0.391
O -1.846 1.113 1.983
N -3.548 1.901 0.342
C 0.078 0.316 -0.355
C 1.138 0.718 0.454
C 2.251 -0.090 0.626
C 2.327 -1.332 -0.007
N 3.418 -2.171 0.206
C 1.259 -1.744 -0.809
C 0.151 -0.929 -0.977
H -1.608 1.058 -1.490
H -0.893 2.243 -0.380
H -3.671 2.546 1.109
H -4.408 1.434 0.092
H 1.090 1.673 0.961
H 3.064 0.238 1.260
H 3.583 -2.842 -0.525
H 4.265 -1.699 0.474
H 1.299 -2.710 -1.296
H -0.672 -1.268 -1.592

22
transition state, 47.0 kcal/mol above the reactant
C -1.138 1.176 -0.691
S -2.454 0.857 0.468
O -2.847 -0.509 0.343
O -1.941 1.348 1.812
N -3.538 2.002 0.402
C 0.053 0.306 -0.439
C 1.075 0.731 0.408
C 2.173 -0.076 0.658
C 2.275 -1.338 0.067
N 3.349 -2.173 0.361
C 1.247 -1.770 -0.775
C 0.152 -0.956 -1.020
H -1.581 0.995 -1.671
H -0.918 2.236 -0.587
H -2.945 2.055 1.647
H -4.436 1.719 0.031
H 1.006 1.701 0.884
H 2.957 0.268 1.322
H 3.543 -2.871 -0.338
H 4.184 -1.698 0.655
H 1.307 -2.748 -1.232
H -0.641 -1.311 -1.666

22
product, 25.6 kcal/mol relative to the reactant
C -1.161 1.191 -0.750
S -2.573 0.847 0.290
O -2.887 -0.539 0.143
O -1.887 1.128 1.694
N -3.628 1.926 0.197
C 0.032 0.338 -0.451
C 1.070 0.824 0.339
C 2.172 0.037 0.637
C 2.258 -1.268 0.150
N 3.335 -2.084 0.496
C 1.217 -1.761 -0.639
C 0.120 -0.967 -0.933
H -1.548 1.028 -1.757
H -0.958 2.253 -0.621
H -2.516 1.680 2.180
H -4.416 1.611 -0.357
H 1.015 1.831 0.731
H 2.966 0.432 1.258
H 3.518 -2.830 -0.154
H 4.176 -1.586 0.732
H 1.265 -2.775 -1.015
H -0.685 -1.371 -1.532

Changing bonds at start, saddle and product (Å; atoms numbered as listed): N5-H15 1.01, 1.38, 2.29; O4-H15 2.48, 1.24, 0.97